Computed reactions and their energies (gas phase, no zero-point energy; products apart; closed-shell steps only; ±0.7 kcal/mol)

COC(C(C)C)N1CCNC1
1. CC(C)=CN1CCNC1.CO; reaction energy 17.2 kcal/mol  (loss of methanol)
2. C=NCCNC(OC)C(C)C; reaction energy 8.1 kcal/mol
3. C=NCN(C)C(OC)C(C)C; reaction energy 14.4 kcal/mol


COC(C)(Br)B(C)O
1. COC(C)(C)B(O)Br; reaction energy -16.1 kcal/mol
2. Br.C=C(OC)B(C)O; reaction energy 17.3 kcal/mol  (loss of hydrogen bromide)


O/C=C1/NNCC1(O)S
1. O.O/C=C1/NNCC1=S; reaction energy 4.5 kcal/mol  (loss of water)
2. O=C1CNN/C1=C/O.S; reaction energy 2.5 kcal/mol  (loss of hydrogen sulfide)
3. N=CC(O)(S)C(=N)CO; reaction energy -14.1 kcal/mol


N=C(N)C1=C(Cl)CN=C(Cl)O1
1. C=C(Cl)C(=O)C(=N)N.N#CCl; reaction energy 21.1 kcal/mol  (retro-[4+2] cycloaddition)
2. N.N#CC1=C(Cl)CN=C(Cl)O1; reaction energy 14.5 kcal/mol  (loss of ammonia)
3. C=NC(=O)Cl.N=C(N)C#CCl; reaction energy 46.0 kcal/mol  (retro-[4+2] cycloaddition)
4. ClC1=COC(Cl)=NC1.N=C=N; reaction energy 22.7 kcal/mol
5. NC1=NC2(Cl)NCC(Cl)=C1O2; reaction energy 30.2 kcal/mol
6. N=C(N)C1=C(Cl)C=NC(Cl)O1; reaction energy 0.2 kcal/mol  ([1,3] hydrogen shift)
7. N=C(N)C(=O)/C(Cl)=C\N=C\Cl; reaction energy 8.4 kcal/mol


CS[C@@H](C)[C@]1(C)O[C@@H]1Br
1. CS[C@@H](C)C(=O)[C@@H](C)Br; reaction energy -24.7 kcal/mol
2. C=C[C@]1(C)O[C@@H]1Br.CS; reaction energy 24.3 kcal/mol  (loss of methanethiol)


C[C@@H](N=O)[C@@]1(O)CC[C@H]1N
1. C/C(=N/O)[C@@]1(O)CC[C@H]1N; reaction energy -17.0 kcal/mol
2. C[C@@H](N=O)C1=CC[C@H]1N.O; reaction energy 20.1 kcal/mol  (loss of water)
3. C[C@@H](N=O)[C@]1(O)C=CC1.N; reaction energy 22.3 kcal/mol  (loss of ammonia)
4. CC(N=O)C(=O)CCCN; reaction energy -9.6 kcal/mol